Calculated reactions, lowest barriers found (electronic energies, gas phase; products apart; from a machine-learned potential)

Start: COC/C=C\Br

| product | reaction energy (kcal/mol) | barrier (kcal/mol) | kind |
|---|---|---|---|
| C=CCBr.C=O | +8 ± 1 | 51 ± 1 | loss of formaldehyde |
| C=C=CBr.CO | +28 ± 1 | 71 ± 1 | loss of methanol |
| C=C(Br)COC | -2 ± 1 | 89 ± 1 |  |
| C.O=C/C=C\Br | -2 ± 1 | 89 ± 2 | loss of methane |
| BrCC1COC1 | -2 ± 1 | 100 ± 1 |  |